Easiest calculated reactions found for CC(C)(C)CC(=O)O, by partner (gas phase, electronic energies; reactants and products apart; closed-shell steps only; ±3 kJ/mol)

barrier and reaction energy in kJ/mol
ethanol → CC(C)(C)C.CCOC(=O)O   352   -29
hydroxylamine → CC(C)(C)CC(O)(O)ON   159   1
hydrogen chloride → CC(C)(C)CC(O)(O)Cl   102   33
hydrogen fluoride → CC(C)(C)CC(O)(O)F   145   13
hydrogen bromide → CC(C)(C)CC(O)(O)Br   83   28